Calculated reactions (electronic energies, gas phase; ±0.03 eV)

Start: C=C1[SiH2]NOC1OC=O

| product | barrier (eV) | kind |
|---|---|---|
| O=COCC1=CON[SiH2]1 | 1.47 | [3,3] sigmatropic shift |
| CC1=CON[SiH2]1.O=C=O | 1.84 | loss of carbon dioxide |
| C=C1[C@@H]2OCO[Si@H]1NO2 | 2.82 |  |